Computed reactions, easiest found (gas phase, no zero-point energy; products apart; closed-shell steps only; from a machine-learned potential)

CC1[C@@H](C)C[C@@H]1C

| product | barrier (kcal/mol) | reaction energy (kcal/mol) | kind |
|---|---|---|---|
| C/C=C/C.C=CC | 66.8 ± 2.0 | 20.5 ± 0.3 | retro-[2+2] cycloaddition |
| C=CC(C)CCC | 95.3 ± 0.3 | -1.1 ± 0.3 |  |
| C=CCC(C)CC | 95.6 ± 0.3 | -0.8 ± 0.3 |  |